Lowest calculated barriers found (gas phase, no zero-point energy; reactants and products apart; machine-learned potential)

From CN/C(C)=N/SSC
- C/N=C(\C)NSSC: Ea = 41.2 ± 0.6 kcal/mol   reaction energy 2.2 ± 0.6 kcal/mol  ([1,3] hydrogen shift)
- CSSN(C)C(C)=N: Ea = 70.5 ± 0.6 kcal/mol   reaction energy -0.8 ± 0.6 kcal/mol  ([1,3] shift of a group)


From CC[C@]1(Cl)NC[C@]1(C)O
- CCC1=NCC1(C)O.Cl: Ea = 18.7 ± 0.6 kcal/mol   reaction energy 17.1 ± 0.6 kcal/mol  (loss of hydrogen chloride)
- C=C1CNC1(Cl)CC.O: Ea = 76.1 ± 0.6 kcal/mol   reaction energy 19.1 ± 0.6 kcal/mol  (loss of water)
- CCC(Cl)NCC(C)=O: Ea = 79.0 ± 0.6 kcal/mol   reaction energy -15.1 ± 0.6 kcal/mol


From CC(=N)COC(O)Cl
- CC(=N)COC=O.Cl: Ea = 22.0 ± 0.6 kcal/mol   reaction energy -2.9 ± 0.6 kcal/mol  (loss of hydrogen chloride)
- CC(=N)CO.O=CCl: Ea = 47.4 ± 0.6 kcal/mol   reaction energy 7.1 ± 0.6 kcal/mol
- CC(=N)CCl.O=CO: Ea = 60.2 ± 0.6 kcal/mol   reaction energy -6.6 ± 0.6 kcal/mol  (loss of formic acid)
- C/C(N)=C\OC(O)Cl: Ea = 64.8 ± 0.6 kcal/mol   reaction energy 4.0 ± 0.6 kcal/mol  ([1,3] hydrogen shift)
- C.N=C1COC(Cl)O1: Ea = 85.9 ± 0.6 kcal/mol   reaction energy 4.0 ± 0.6 kcal/mol  (loss of methane)


From C/C=C1\CCN1.NC1=C2CN2O1
- C[C@H]([C@H]1CCN1)[C@]12CN1OC2=N: Ea = 26.2 ± 0.8 kcal/mol   reaction energy -66.6 ± 0.8 kcal/mol  (addition)


From CC(=C=N)CC(C)CNS
- CC1C[NH+]([S-])C(C)(C=N)C1: Ea = 23.4 ± 0.7 kcal/mol   reaction energy -15.3 ± 0.7 kcal/mol
- C[C@H]1CN[C@](C)(C(=N)S)C1: Ea = 45.8 ± 0.7 kcal/mol   reaction energy -38.9 ± 0.7 kcal/mol
- C[C@H]1C[C@H](C)C(=N)N(S)C1: Ea = 47.1 ± 0.7 kcal/mol   reaction energy -35.6 ± 0.7 kcal/mol
- C[C@H](CNS)C[C@H](C)C#N: Ea = 61.8 ± 0.7 kcal/mol   reaction energy -28.4 ± 0.7 kcal/mol
- C[C@H](CNS)C[C@@]1(C)C=N1: Ea = 66.5 ± 0.7 kcal/mol   reaction energy 15.2 ± 0.7 kcal/mol
- C=NS.CCCC(C)=C=N: Ea = 98.7 ± 0.7 kcal/mol   reaction energy 18.6 ± 0.7 kcal/mol


From CC1C/C1=N\N=C/Cl
- C/C=C1/CC(Cl)N=N1: Ea = 42.7 ± 2.1 kcal/mol   reaction energy -32.3 ± 0.6 kcal/mol  ([1,5] shift of a group)
- C[C@H]1C[C@@]12N=N[C@H]2Cl: Ea = 52.0 ± 0.6 kcal/mol   reaction energy 0.2 ± 0.6 kcal/mol  (ring closure (ring of 4))